Computed reactions and their energies (gas phase, electronic energies; relative to separate molecules; ±3 kJ/mol)

C=COC.COC/C=C\CCl

| product | reaction energy (kJ/mol) | kind |
|---|---|---|
| COCCC(/C=C/Cl)COC | -95 | addition |
| CO/C=C/C(CCl)CCOC | -110 | addition |
| COC/C=C\[C@@H](Cl)[C@@H](C)OC | -94 | addition |
| COC/C=C(\CCl)C(C)OC | -106 | addition |


C=COC.CS/C=C/CCl

| product | reaction energy (kJ/mol) | kind |
|---|---|---|
| CO[C@@H](C)[C@H](/C=C\Cl)SC | -87 | addition |
| COCCC(/C=C/Cl)SC | -83 | addition |
| CO[C@@H](C)[C@@H](Cl)/C=C/SC | -97 | addition |
| CC[C@@H](OC)[C@@H](C=S)CCl | -99 |  |
| CS[C@@H]1C[C@H](C)O[C@H]1CCl | -189 |  |
| COC(C)CS/C=C/CCl | -93 | addition |
| COCCCS/C=C/CCl | -83 | addition |